Lowest calculated barriers found (gas phase, no zero-point energy; reactants and products apart)

reaction, reaction energy, barrier (kJ/mol)
CC(C)C1(Cl)CCO1>>CC(C)=C1CCO1.Cl  +81 ± 2  145 ± 2
CC(C)C1(Cl)CCO1>>CC(C)C1=CCO1.Cl  +108 ± 2  158 ± 2
CC(C)C1(Cl)CCO1>>CC(C)C(=O)CCCl  -77 ± 2  254 ± 2
CC(C)C1(Cl)CCO1>>C=C.CC(C)C(=O)Cl  +6 ± 2  258 ± 2
CC(C)C1(Cl)CCO1>>C=C(Cl)C(C)C.C=O  +70 ± 2  266 ± 9
C[C@H]1O[C@]1(N)N=O>>CC=O.NC#[N+][O-]  +38 ± 2  126 ± 2
C[C@H]1O[C@]1(N)N=O>>CC([O-])C(N)=[N+]=O  +112 ± 9  148 ± 9
C[C@H]1O[C@]1(N)N=O>>CC1ON=C(N)O1  -173 ± 2  154 ± 9
C[C@H]1O[C@]1(N)N=O>>C=CC(N)(O)N=O  -45 ± 2  250 ± 2
C/C(=C/N(O)S)CCF>>CC(/C=N/O)=C\CF.S  -26 ± 3  132 ± 9
C/C(=C/N(O)S)CCF>>CC(O)(/C=N/S)CCF  -181 ± 3  145 ± 3
C/C(=C/N(O)S)CCF>>CC(=C/CF)/C=N/O.S  -24 ± 3  153 ± 9
C/C(=C/N(O)S)CCF>>C/C(=C/N=S)CCF.O  -81 ± 9  160 ± 3
C=CN/N=C/O>>C=CNNC=O  -37 ± 2  154 ± 2
C=CN/N=C/O>>CC=N.N#CO  -22 ± 2  196 ± 2
C=CN/N=C/O>>C=C[NH2+]/N=[C-]/O  +212 ± 2  235 ± 2
C=CN/N=C/O>>C/C=N/N=C/O  -56 ± 2  238 ± 2
C=CN/N=C/O>>OC1CC=[NH+][N-]1  +23 ± 2  280 ± 9
C=CN/N=C/O>>C=C/N=N/CO  +21 ± 2  293 ± 2
C=C=C=COC(C)CC>>C#CC=C.CCC(C)=O  -14 ± 2  200 ± 2
C=C=C=COC(C)CC>>C=C=CC=O.C=CCC  +8 ± 2  206 ± 2
C=C=C=COC(C)CC>>C/C=C\C.C=C=CC=O  +2 ± 2  209 ± 2
C=C=C=COC(C)CC>>C/C=C/C.C=C=C=CO  +76 ± 2  287 ± 2
C=C=C=COC(C)CC>>C#CC#C.CCC(C)O  +100 ± 2  308 ± 2
C=C=C=COC(C)CC>>C=CC1=CO[C@H](C)[C@@H]1C  -170 ± 2  333 ± 9
N[C@]1(F)N[C@H]1P.S=C1CN1>>NCC(=S)P[C@@H]1N[C@]1(N)F  -170 ± 3  206 ± 9